Calculated start, saddle point and product (electronic energies, gas phase; from a machine-learned potential, ±0.6 kcal/mol)

C=C(C)C=C=C=CC → CC=C=C1C=C(C)C1 (ring closure (ring of 4))

18
reactant, positions in Å
C 1.1 1.0 -1.5
C 0.2 0.1 -2.0
C -0.1 -0.0 -3.4
C -0.6 -0.8 -1.1
C -0.6 -0.7 0.2
C -0.6 -0.7 1.5
C -0.6 -0.6 2.8
C 0.2 0.4 3.6
H 1.6 1.6 -2.2
H 1.2 1.1 -0.4
H 0.1 -1.1 -3.8
H -1.2 0.1 -3.7
H 0.5 0.6 -4.0
H -1.3 -1.5 -1.6
H -1.2 -1.3 3.4
H 0.9 -0.2 4.2
H -0.4 1.0 4.3
H 0.8 1.0 2.9

18
transition state, 36.0 kcal/mol above the reactant
C 1.3 -0.3 -1.1
C 0.1 -0.5 -1.9
C -0.0 -0.1 -3.3
C -0.8 -1.1 -1.1
C -0.3 -0.8 0.2
C -0.4 -0.5 1.5
C -0.4 -0.1 2.7
C -0.2 1.3 3.2
H 1.9 0.6 -1.3
H 1.8 -1.1 -0.7
H 0.5 -0.7 -4.0
H -1.1 -0.1 -3.6
H 0.4 0.9 -3.5
H -1.7 -1.6 -1.3
H -0.6 -0.9 3.5
H 0.6 1.4 3.9
H -1.1 1.7 3.7
H -0.0 2.0 2.3

18
product, +0.3 kcal/mol relative to the reactant
C 1.1 -0.2 -1.0
C 0.0 -0.4 -2.0
C 0.1 -0.5 -3.5
C -1.0 -0.4 -1.1
C -0.0 -0.3 0.0
C -0.1 -0.2 1.3
C -0.2 -0.1 2.6
C -0.4 1.2 3.4
H 1.7 0.7 -1.0
H 1.8 -1.0 -0.9
H 0.8 -1.3 -3.8
H -0.9 -0.6 -3.9
H 0.5 0.4 -3.9
H -2.0 -0.6 -1.2
H -0.1 -1.0 3.2
H 0.4 1.3 4.1
H -1.3 1.1 4.0
H -0.4 2.0 2.7

Changing bonds at start, saddle and product (Å; atoms numbered as listed): C1-C5 2.95, 2.15, 1.54


C=C(O)O[C@H]1C[C@@H]1N → C=CC(N)CC(=O)O

17
reactant, positions in Å
C 1.7 -1.1 0.8
C 1.7 0.2 0.8
O 2.9 0.9 1.0
O 0.7 1.0 0.6
C -0.5 0.4 0.5
C -1.5 1.2 -0.3
C -0.9 -0.1 -0.9
N -1.8 -1.2 -0.9
H 2.6 -1.7 1.0
H 0.8 -1.7 0.7
H 2.6 1.8 1.0
H -0.9 -0.1 1.3
H -2.6 1.1 -0.0
H -1.2 2.1 -0.7
H -0.2 0.1 -1.7
H -2.4 -1.2 -1.8
H -1.2 -2.1 -1.0

17
transition state, 39.8 kcal/mol above the reactant
C 1.8 -1.1 0.2
C 1.6 0.1 0.7
O 2.4 1.2 0.5
O 0.5 0.4 1.5
C -0.9 0.5 0.5
C -1.2 1.7 -0.2
C -0.8 -0.4 -0.6
N -1.5 -1.6 -0.7
H 2.7 -1.2 -0.5
H 1.2 -1.9 0.4
H 2.0 1.9 0.9
H -1.6 0.2 1.3
H -1.9 2.4 0.2
H -0.6 2.0 -1.1
H -0.3 -0.1 -1.5
H -1.5 -2.2 -1.5
H -1.9 -2.0 0.2

17
product, -38.0 kcal/mol relative to the reactant
C 0.7 -0.9 0.5
C 1.4 0.3 1.2
O 2.1 1.0 0.3
O 1.3 0.5 2.3
C -1.3 0.4 -0.1
C -1.4 1.7 -0.3
C -0.2 -0.5 -0.6
N -0.8 -1.6 -1.3
H 1.5 -1.5 0.1
H 0.2 -1.5 1.3
H 2.5 1.8 0.8
H -2.0 -0.1 0.6
H -2.2 2.3 0.1
H -0.7 2.2 -1.0
H 0.3 0.1 -1.4
H -0.1 -2.2 -1.6
H -1.4 -2.1 -0.7

Changing bonds at start, saddle and product (Å; atoms numbered as listed): O4-C5 1.40, 1.75, 3.57; C6-C7 1.51, 2.20, 2.50; C1-C7 3.34, 2.83, 1.54


C/C=C(\C)SCCS → C=CS.CCC(C)=S

20
reactant, positions in Å
C -2.4 -1.5 -0.8
C -0.9 -1.2 -0.9
C -0.1 -0.9 0.1
C -0.5 -0.7 1.5
S 1.6 -0.8 -0.3
C 2.0 0.9 0.5
C 1.3 2.0 -0.2
S 1.7 2.3 -1.9
H -2.9 -0.9 -1.5
H -2.6 -2.5 -1.1
H -2.8 -1.4 0.2
H -0.5 -1.3 -1.9
H -1.6 -0.9 1.7
H 0.1 -1.3 2.2
H -0.4 0.4 1.8
H 3.1 1.0 0.3
H 1.8 0.8 1.5
H 0.2 1.8 -0.1
H 1.5 2.9 0.4
H 1.5 1.1 -2.3

20
transition state, 46.8 kcal/mol above the reactant
C -2.0 -0.5 -0.7
C -0.5 -0.7 -0.6
C 0.2 -1.2 0.5
C -0.5 -1.3 1.8
S 1.9 -1.2 0.4
C 2.1 1.1 0.1
C 1.0 1.6 -0.5
S 1.2 2.1 -2.2
H -2.3 0.1 -1.5
H -2.5 -1.5 -0.8
H -2.3 -0.1 0.3
H -0.0 -0.9 -1.6
H -1.4 -1.9 1.7
H 0.2 -1.8 2.5
H -0.7 -0.3 2.2
H 3.0 1.0 -0.4
H 2.2 1.3 1.2
H 0.1 0.5 -0.6
H 0.3 2.3 0.1
H -0.0 1.6 -2.6

20
product, +18.2 kcal/mol relative to the reactant
C -1.7 -1.6 -1.1
C -0.3 -1.0 -0.9
C 0.4 -1.4 0.3
C -0.2 -1.2 1.6
S 1.8 -2.2 0.2
C 1.7 1.8 0.6
C 0.9 2.7 0.0
S 0.8 2.8 -1.7
H -2.2 -1.3 -2.0
H -1.6 -2.7 -1.1
H -2.4 -1.4 -0.3
H 0.3 -1.1 -1.8
H -1.2 -1.7 1.7
H 0.4 -1.4 2.4
H -0.5 -0.1 1.7
H 2.3 1.0 0.0
H 1.8 1.8 1.7
H -0.5 0.1 -0.8
H 0.4 3.4 0.6
H -0.3 3.6 -1.7

Changing bonds at start, saddle and product (Å; atoms numbered as listed): S5-C6 1.81, 2.31, 4.00; C7-H18 1.09, 1.44, 3.05; C2-H18 3.35, 1.30, 1.09